Calculated reactions (gas phase, electronic energies; relative to the pair in contact; products in contact; machine-learned potential, ±1.2 kcal/mol)

reactant: O=C/C=[CH:1]/c1ccc([N+](=O)[O-])cc1.[O-][N+]([O-])=[CH2:2]
product: O=CC=[C:1]=C1C=CC(=[N+]([O-])[O-])C=C1.O=[N+]([O-])[CH3:2]
bonds: broken C1-H3; formed H3-C2
barrier: 21.6 kcal/mol
reaction energy: 12.2 kcal/mol